Computed reactions, easiest found (gas phase, no zero-point energy; reactants and products apart)

{"reactant": "N=C1C=C1N=O.NCOC1C=C1", "reactions_kj_mol": [{"product": "NCO[C@@H]1[C@@H]2NC3=C[C@]3(N=O)[C@@H]21", "barrier": 78, "reaction_energy": -196, "error": 9, "type": "[4+2] cycloaddition"}]}

{"reactant": "C#CSC/C(S)=C/[SiH3]", "reactions_kj_mol": [{"product": "C=C(S)C([SiH3])C=C=S", "barrier": 89, "reaction_energy": -52, "error": 2, "type": "[3,3] sigmatropic shift"}, {"product": "[SiH3]/C=C1/CS[C]CS1", "barrier": 151, "reaction_energy": 35, "error": 3}]}

{"reactant": "NC1=NC(Cl)(CS)CC1", "reactions_kj_mol": [{"product": "Cl.NC1=CCC(CS)=N1", "barrier": 127, "reaction_energy": 104, "error": 3, "type": "loss of hydrogen chloride"}, {"product": "Cl.NC1=N/C(=C/S)CC1", "barrier": 128, "reaction_energy": 76, "error": 3, "type": "loss of hydrogen chloride"}, {"product": "N=C1CCC(Cl)(CS)N1", "barrier": 227, "reaction_energy": 7, "error": 3, "type": "[1,3] hydrogen shift"}, {"product": "NC1=CCC(Cl)(CS)N1", "barrier": 380, "reaction_energy": 58, "error": 3}]}

{"reactant": "C/C=C/SSC.CNC(N)[SiH3]", "reactions_kj_mol": [{"product": "CSSC[C@@H](C)N(C)[C@@H](N)[SiH3]", "barrier": 196, "reaction_energy": -70, "error": 3, "type": "addition"}, {"product": "CN[C@@H]([SiH3])N[C@H](C)CSSC", "barrier": 362, "reaction_energy": -66, "error": 3, "type": "addition"}]}

{"reactant": "CC/C(Cl)=C(/C)N=S", "reactions_kj_mol": [{"product": "C/C=C(Cl)\\C(C)=N/S", "barrier": 68, "reaction_energy": -47, "error": 9, "type": "[1,5] hydrogen shift"}, {"product": "CCC1(Cl)SN=C1C", "barrier": 76, "reaction_energy": -57, "error": 9, "type": "ring closure (ring of 4)"}, {"product": "C/C=C(Cl)/C(C)=[NH+]/[S-]", "barrier": 123, "reaction_energy": -53, "error": 9, "type": "[1,4] hydrogen shift"}, {"product": "C=C(Cl)/C(C)=N\\SC", "barrier": 220, "reaction_energy": -41, "error": 9, "type": "[1,5] shift of a group"}, {"product": "CC1=NSCCC1Cl", "barrier": 285, "reaction_energy": -131, "error": 9}]}

{"reactant": "C[C@@H]1CC[C@@H](O)/C1=C\\O", "reactions_kj_mol": [{"product": "CC1CCC=C1C=O.O", "barrier": 142, "reaction_energy": 14, "error": 2, "type": "loss of water"}, {"product": "C[C@@H]1CC[C@@H](O)[C@@H]1C=O", "barrier": 217, "reaction_energy": -16, "error": 2}, {"product": "C[C@@H]1CC[C@H]2O[C@@]12CO", "barrier": 321, "reaction_energy": 46, "error": 2}, {"product": "CCC(C)/C(C=O)=C/O", "barrier": 349, "reaction_energy": -5, "error": 2}]}

{"reactant": "OC1(F)NC1=S", "reactions_kj_mol": [{"product": "N=C(S)C(=O)F", "barrier": 54, "reaction_energy": -150, "error": 2}, {"product": "N=C1SC1(O)F", "barrier": 58, "reaction_energy": -30, "error": 2, "type": "[1,3] shift of a group"}, {"product": "N=C(O)C(F)=S", "barrier": 174, "reaction_energy": -112, "error": 2}, {"product": "F.O=C1NC1=S", "barrier": 180, "reaction_energy": 28, "error": 2, "type": "loss of hydrogen fluoride"}, {"product": "OC1(F)N=C1S", "barrier": 228, "reaction_energy": -2, "error": 2, "type": "[1,3] hydrogen shift"}, {"product": "F.OC1=NC1=S", "barrier": 229, "reaction_energy": 45, "error": 2, "type": "loss of hydrogen fluoride"}]}

{"reactant": "C/C=C(\\Cl)N=O.C[C@@H]1O[C@@]1(F)S", "reactions_kj_mol": [{"product": "C[C@H](S[C@]1(F)O[C@H]1C)/C(Cl)=N\\O", "barrier": 72, "reaction_energy": -144, "error": 4, "type": "addition"}, {"product": "C[C@@H]1[C@](Cl)(N=O)[C@@H](C)O[C@@]1(F)S", "barrier": 194, "reaction_energy": -179, "error": 4}]}

{"reactant": "CCCCC(=N)NC", "reactions_kj_mol": [{"product": "CCCC/C(N)=N\\C", "barrier": 193, "reaction_energy": 9, "error": 2, "type": "[1,3] hydrogen shift"}, {"product": "CCCCC#N.CN", "barrier": 275, "reaction_energy": 52, "error": 2, "type": "loss of methylamine"}, {"product": "CCCC.CN=C=N", "barrier": 403, "reaction_energy": 97, "error": 2}]}

{"reactant": "CC[C@@](O)(C=O)[C@@]1(C)CO1", "reactions_kj_mol": [{"product": "CC[C@]12O[C@@]1(C)CO[C@H]2O", "barrier": 209, "reaction_energy": -34, "error": 2}, {"product": "CC[C@@](O)(C=O)[C@H](C)C=O", "barrier": 212, "reaction_energy": -76, "error": 2}, {"product": "C=C(CO)C(O)(C=O)CC", "barrier": 249, "reaction_energy": -24, "error": 2}, {"product": "C/C=C(\\C=O)C1(C)CO1.O", "barrier": 317, "reaction_energy": 64, "error": 2, "type": "loss of water"}]}

{"reactant": "CC#CC(N)C(=O)S", "reactions_kj_mol": [{"product": "CC#CC(N)C(O)=S", "barrier": 140, "reaction_energy": 12, "error": 2, "type": "[1,3] hydrogen shift"}, {"product": "CC=C=CN.O=C=S", "barrier": 148, "reaction_energy": -30, "error": 2}, {"product": "C#CC.[NH2+]=CC(=O)[S-]", "barrier": 205, "reaction_energy": 140, "error": 2}, {"product": "C/C=C1\\SC(=O)C1N", "barrier": 239, "reaction_energy": -92, "error": 9}, {"product": "C[C@@H]1SC(=O)[C@@H]2[NH2+][C-]12", "barrier": 246, "reaction_energy": 104, "error": 2}, {"product": "CC1C=C(N)C(=O)S1", "barrier": 249, "reaction_energy": -185, "error": 9}, {"product": "C=C=C1[C@@H](N)[C@]1(O)S", "barrier": 258, "reaction_energy": 153, "error": 2}, {"product": "CC#C/C(N)=C(\\O)S", "barrier": 283, "reaction_energy": 38, "error": 2, "type": "[1,3] hydrogen shift"}, {"product": "CC#CCN.O=C=S", "barrier": 285, "reaction_energy": -29, "error": 2}]}

{"reactant": "C=C=CC(C)(Cl)CO", "reactions_kj_mol": [{"product": "C=C/C=C(\\C)Cl.C=O", "barrier": 195, "reaction_energy": 28, "error": 2, "type": "loss of formaldehyde"}, {"product": "C=C=C/C(C)=C/O.Cl", "barrier": 204, "reaction_energy": 57, "error": 2, "type": "loss of hydrogen chloride"}, {"product": "CC1=CC(C)(Cl)CO1", "barrier": 238, "reaction_energy": -122, "error": 2}, {"product": "C=C1CC(C)(Cl)CO1", "barrier": 261, "reaction_energy": -106, "error": 3}, {"product": "C#CC.C=C(Cl)CO", "barrier": 263, "reaction_energy": 114, "error": 2}]}